Isomers, calculated energies in eV (electronic energies, gas phase; best shapes found; machine-learned potential, ±0.02 eV)

isomer,energy
C/C(=C\N)[Si](C)(C)C,0.00
CC(C=N)[Si](C)(C)C,0.05
C[Si](C)(C)C/C=C\N,0.10
C[C@@H]1[C@@H](N)C[Si]1(C)C,0.46
CC([C]N)[Si](C)(C)C,1.50

---

isomer,energy
C/C(S)=C/C(N)=O,0.00
CC(=S)/C=C(/N)O,0.13
CC(=S)CC(=N)O,0.65
CC(S)=C=C(N)O,1.86